Loss of isocyanic acid, calculated barrier and reaction energy (gas phase, electronic energies; products apart; closed-shell steps only; machine-learned potential, ±0.03 eV)

(barrier, reaction energy; eV)
O=C=NOC1=C(S)SC1>>N=C=O.O=C1CSC1=S  0.12  -2.65
C=C1CCCCC1(C)C(N)=O>>CC1=C(C)CCCC1.N=C=O  2.57  +0.70
B/C(=C/S)C(N)=O>>B/C=C/S.N=C=O  3.58  +1.00
C=C1CCCCC1(C)C(N)=O>>C=C1CCCCC1C.N=C=O  3.98  +0.77
COC(S)CC(N)=O>>COC(C)S.N=C=O  3.86  +0.68
CC(SN)C(N)=O>>CCSN.N=C=O  3.75  +0.77